Calculated start, saddle point and product (gas phase, no zero-point energy; machine-learned potential, ±0.6 kcal/mol)

CC(=O)N(N)[C@H](C)[C@H](C)N → C/C(O)=N\N.C/C=C(/C)N

Reactant (Å):
C -2.395 1.065 -1.731
C -1.597 0.670 -0.515
O -1.787 1.178 0.581
N -0.640 -0.289 -0.686
N -0.427 -0.796 -1.980
C 0.205 -0.760 0.419
C -0.617 -1.427 1.515
C 1.128 0.345 0.947
C 1.949 0.955 -0.173
N 2.049 -0.271 1.910
H -1.748 1.452 -2.514
H -3.104 1.824 -1.420
H -2.919 0.207 -2.146
H -0.557 -1.800 -1.962
H 0.535 -0.617 -2.245
H 0.859 -1.513 -0.028
H 0.041 -1.939 2.214
H -1.285 -2.173 1.082
H -1.219 -0.693 2.044
H 0.501 1.118 1.397
H 2.609 1.731 0.213
H 1.309 1.414 -0.925
H 2.571 0.190 -0.644
H 1.570 -0.478 2.776
H 2.781 0.389 2.144

Transition state (Å), 59.9 kcal/mol above it:
C -2.062 1.593 -1.544
C -1.511 0.855 -0.358
O -1.021 1.520 0.625
N -1.403 -0.457 -0.306
N -1.828 -1.115 -1.483
C 0.599 -0.891 0.172
C 0.289 -2.155 0.898
C 1.186 0.210 0.824
C 2.230 1.015 0.083
N 1.497 0.065 2.234
H -1.332 1.608 -2.356
H -2.272 2.617 -1.251
H -2.958 1.105 -1.915
H -1.797 -2.108 -1.296
H -1.203 -0.927 -2.262
H 0.779 -0.971 -0.893
H 1.226 -2.617 1.223
H -0.251 -2.858 0.268
H -0.316 -1.964 1.781
H 0.114 0.946 0.771
H 2.308 2.022 0.494
H 1.966 1.107 -0.970
H 3.210 0.542 0.160
H 0.717 -0.340 2.736
H 1.644 0.982 2.637

Product (Å), at 16.9 kcal/mol:
C -2.583 1.574 -1.641
C -1.595 0.610 -1.078
O -0.645 1.183 -0.310
N -1.574 -0.649 -1.262
N -2.632 -1.150 -2.061
C 1.385 -1.046 0.654
C 0.488 -2.059 1.296
C 1.911 0.036 1.253
C 2.782 1.011 0.524
N 1.741 0.339 2.606
H -2.355 1.790 -2.687
H -2.549 2.507 -1.086
H -3.581 1.144 -1.597
H -2.389 -2.108 -2.268
H -2.673 -0.660 -2.948
H 1.658 -1.215 -0.379
H 1.027 -2.978 1.534
H -0.331 -2.310 0.623
H 0.043 -1.697 2.223
H -0.032 0.484 -0.016
H 2.324 2.003 0.521
H 2.929 0.701 -0.507
H 3.753 1.095 1.012
H 0.986 -0.145 3.062
H 1.723 1.325 2.807

Bond lengths, start to saddle to product (Å; atoms in order): N4-C6 1.47, 2.10, 3.55; C8-H20 1.09, 1.30, 2.36; O3-H20 2.43, 1.28, 0.98


C#C/C(=C(\N)Br)C(N)Br → C=C=C(C(=N)Br)C(N)Br ([1,5] hydrogen shift)

Reactant (Å):
C -0.409 2.356 0.790
C -0.291 1.219 0.398
C -0.145 -0.139 -0.003
C -0.440 -1.090 0.916
N -0.941 -0.838 2.163
Br -0.305 -2.926 0.537
C 0.275 -0.440 -1.396
N 1.172 0.541 -1.903
Br -1.348 -0.478 -2.588
H -0.523 3.365 1.102
H -0.882 0.124 2.459
H -0.758 -1.526 2.872
H 0.605 -1.469 -1.487
H 1.712 0.205 -2.685
H 1.768 0.921 -1.184

Transition state (Å), 42.1 kcal/mol above it:
C -0.242 1.844 1.433
C -0.245 1.218 0.322
C -0.316 -0.053 -0.170
C -0.649 -0.946 0.895
N -0.822 -0.542 2.116
Br -0.592 -2.815 0.533
C 0.255 -0.472 -1.475
N 1.070 0.576 -2.020
Br -1.201 -0.824 -2.777
H -0.754 2.699 1.834
H -0.186 0.754 2.140
H -0.847 -1.279 2.808
H 0.722 -1.451 -1.411
H 1.509 0.279 -2.881
H 1.788 0.839 -1.357

Product (Å), at -1.6 kcal/mol:
C 0.471 1.998 1.366
C 0.142 0.900 0.747
C -0.175 -0.217 0.134
C -0.919 -1.244 0.901
N -1.843 -0.975 1.703
Br -0.290 -3.056 0.609
C 0.168 -0.465 -1.303
N 0.913 0.605 -1.879
Br -1.535 -0.665 -2.308
H -0.203 2.843 1.378
H 1.416 2.085 1.887
H -2.209 -1.796 2.176
H 0.597 -1.458 -1.420
H 1.333 0.330 -2.754
H 1.624 0.940 -1.246

Bond lengths, start to saddle to product (Å; atoms in order): N5-H11 1.01, 1.44, 4.47; C1-H11 2.83, 1.30, 1.08


[SiH3]N1CNCOC1 → C=NCOCN[SiH3]

Reactant (Å):
Si 1.093 1.772 -0.087
N 0.672 0.199 0.469
C 0.830 -0.954 -0.385
N -0.373 -1.102 -1.229
C -1.519 -0.532 -0.552
O -1.474 -0.739 0.852
C -0.391 -0.013 1.426
H 0.094 2.395 -0.988
H 2.369 1.642 -0.813
H 1.234 2.648 1.092
H 0.979 -1.838 0.245
H 1.710 -0.829 -1.014
H -0.541 -2.084 -1.398
H -1.576 0.539 -0.761
H -2.426 -1.007 -0.910
H -0.736 0.956 1.802
H -0.052 -0.623 2.267

Transition state (Å), 42.5 kcal/mol above it:
Si 0.720 1.273 -0.801
N 1.070 -0.055 0.857
C 1.043 -1.097 0.023
N -0.250 -0.277 -1.068
C -1.473 -0.296 -0.203
O -1.203 -0.744 1.090
C -0.097 -0.076 1.718
H 0.208 1.943 -2.054
H 2.155 1.146 -1.106
H 0.234 2.243 0.204
H 0.559 -2.035 0.276
H 1.865 -1.174 -0.682
H -0.533 -0.456 -2.031
H -1.913 0.709 -0.185
H -2.194 -0.995 -0.619
H -0.375 0.954 1.960
H 0.072 -0.634 2.637

Product (Å), at 7.2 kcal/mol:
Si 0.291 1.516 -1.471
N 1.342 -0.551 1.454
C 1.655 -1.365 0.536
N -0.729 0.153 -1.243
C -1.563 -0.106 -0.109
O -1.001 -0.943 0.892
C -0.058 -0.313 1.729
H -0.070 2.282 -2.681
H 1.711 1.134 -1.604
H 0.101 2.365 -0.280
H 0.918 -1.887 -0.071
H 2.707 -1.549 0.350
H -0.667 -0.628 -1.877
H -1.839 0.849 0.344
H -2.466 -0.628 -0.416
H -0.207 0.770 1.717
H -0.235 -0.670 2.743

Bond lengths, start to saddle to product (Å; atoms in order): Si1-N2 1.72, 2.15, 3.73; C3-N4 1.48, 1.88, 3.34; Si1-N4 3.42, 1.85, 1.72